Computed activation energies (gas phase, no zero-point energy; relative to separate molecules; closed-shell steps only; machine-learned potential)

Reactant: C=C=C(Br)[C@](C)(N)[C@@H](C)N
Product: C=C/C(Br)=C(\C)N.CC=N
Barrier: 185 ± 3 kJ/mol

Reactant: C=C=C(Br)[C@](C)(N)[C@@H](C)N
Product: CC#CBr.CC(=N)C(C)N
Barrier: 226 ± 3 kJ/mol

Reactant: C=C=C(Br)[C@](C)(N)[C@@H](C)N
Product: C=C=CBr.CC(=N)C(C)N
Barrier: 250 ± 3 kJ/mol


Reactant: CC(=O)C(F)(Br)C=O
Product: C/C(O)=C(\F)Br.[C-]#[O+]
Barrier: 189 ± 2 kJ/mol

Reactant: CC(=O)C(F)(Br)C=O
Product: C=C=O.O/C=C(\F)Br
Barrier: 248 ± 2 kJ/mol

Reactant: CC(=O)C(F)(Br)C=O
Product: C=C1O[C@H](O)[C@@]1(F)Br
Barrier: 264 ± 3 kJ/mol

Reactant: CC(=O)C(F)(Br)C=O
Product: C=C(O)C(F)(Br)C=O
Barrier: 302 ± 2 kJ/mol


Reactant: CSC(=O)Cc1ccc(C(F)(F)F)cc1.Cl
Product: CSC(O)(Cl)Cc1ccc(C(F)(F)F)cc1
Barrier: 97 ± 5 kJ/mol

Reactant: CSC(=O)Cc1ccc(C(F)(F)F)cc1.Cl
Product: CSC(=O)CC1=CC=C(C(F)(F)F)C(Cl)C1
Barrier: 216 ± 5 kJ/mol

Reactant: CSC(=O)Cc1ccc(C(F)(F)F)cc1.Cl
Product: CSC(=O)CC1=C[C@H](Cl)[C@@H](C(F)(F)F)C=C1
Barrier: 219 ± 5 kJ/mol


Reactant: CSC(=O)CC1CC1.[SiH4]
Product: CSC(=O)CC(C)C[SiH3]
Barrier: 283 ± 9 kJ/mol

Reactant: CSC(=O)CC1CC1.[SiH4]
Product: CSC(=O)C([SiH3])C1CC1.[H][H]
Barrier: 327 ± 3 kJ/mol


Reactant: CC[C@H]1CC[C@]1(C)CO
Product: C/C=C/CCC(C)CO
Barrier: 279 ± 8 kJ/mol

Reactant: CC[C@H]1CC[C@]1(C)CO
Product: CCC1CC=C1C.CO
Barrier: 377 ± 9 kJ/mol


Reactant: CC[B-](C)(C=O)[SH+]C1=COCO1
Product: CC[B-](C)(C#[O+])SC1=COCO1.[H][H]
Barrier: 96 ± 4 kJ/mol

Reactant: CC[B-](C)(C=O)[SH+]C1=COCO1
Product: CCB(C)COC1OCOC1=S
Barrier: 123 ± 4 kJ/mol